Isomers, calculated energies in kcal/mol (gas phase, electronic energies; best shapes found)

isomer,energy
CP(C)(=O)C[N+](=O)[O-],0.0
C=[N+]([O-])OP(C)(C)=O,0.7 ± 0.6
CP(C)(=O)CON=O,3.5 ± 0.6
CP(C)(=O)/C=[N+](/[O-])O,9.7 ± 0.6
CP(C)(O)=C[N+](=O)[O-],17.5 ± 0.6

isomer,energy
C/N=C\C(C)=C=CN,0.0
C=NCC(C)=C=CN,1.8 ± 0.6
CN1CC1(C)C=C=N,5.9 ± 0.6
CN1CC1(C)C#CN,16.4 ± 0.6

isomer,energy
C=CC/C(C)=[O+]/CO,0.0
C=CC/C=[O+]/COC,19.5 ± 0.3
[CH2+]/C=C\COCOC,40.6 ± 0.3

isomer,energy
CP(C)(=O)CCCO,0.0
CP1(C)(O)CCCO1,15.5 ± 0.6
C=P(C)(O)CCCO,39.3 ± 0.6
CP(C)(O)=CCCO,41.0 ± 0.6
CP1(C)(O)CCC1O,47.4 ± 0.6
CP1(C)(O)CC1CO,59.8 ± 0.6

isomer,energy
CP(C)(=O)Cc1ccc(C#N)cc1,0.0
CP(C)(O)=Cc1ccc(C#N)cc1,29.2 ± 0.9
CP(C)(=O)[C@@H]1[C@H]2C=C(C#N)C=C[C@H]21,34.3 ± 0.9

isomer,energy
O=C(O)/N=C\CCCO,0.0
O=C(O)NCC1CCO1,5.6 ± 0.6
OC(O)=NCC1CCO1,22.3 ± 0.6

isomer,energy
C=NC(=C)CC(C)(C)O,0.0
C=C1CC(C)(C)ON1C,24.9 ± 0.6
C=C(C)C/C(C)=[N+](/C)[O-],36.4 ± 0.7
C=C(C)CC(=C)N(C)O,41.8 ± 0.6

isomer,energy
CCC(=N)OCC(=O)O,0.0
CC/C(=N/O)C(=O)CO,49.1 ± 0.6
CCC1(OC)NOC1=O,55.0 ± 0.6
CCC1(NO)OCC1=O,65.1 ± 0.6

isomer,energy
C=C(CC#N)C1=CCCC1,0.0
C=C1CC#CCCC/C=N/1,44.3 ± 0.7
C=C=NC1CCCC1=C=C,46.7 ± 0.7

isomer,energy
C=C/C(C)=N\C(=C)C,0.0
C=C1N=C(C)C1CC,5.6 ± 0.6
C=C=N/C(C)=C\CC,8.8 ± 0.6